Easiest reactions found, calculated (gas phase, electronic energies; reactants and products apart; ±2 kJ/mol)

From COC(C)=O.Cl

| product | reaction energy (kJ/mol) | barrier (kJ/mol) | kind |
|---|---|---|---|
| COC(C)(O)Cl | 24 | 88 | addition |
| CC(=O)Cl.CO | 55 | 120 |  |

---

From CNCOC#CCO

| product | reaction energy (kJ/mol) | barrier (kJ/mol) | kind |
|---|---|---|---|
| C=NC.O=C=CCO | -56 | 64 |  |
| CNCC(=C=O)CO | -138 | 136 | [1,3] shift of a group |
| C=C=C(O)OCNC | -30 | 259 | [1,3] shift of a group |
| C=N.CC(=C=O)CO | -74 | 290 |  |